Calculated relative energies of isomers, kcal/mol (gas phase, electronic energies; best shapes found; ±0.6 kcal/mol)

| isomer | energy |
|---|---|
| O=C1OCCC=C1Cl | 0 |
| O=CC/C=C(/Cl)C=O | 21 |
| O=C=C(Cl)C1CCO1 | 46 |

---

| isomer | energy |
|---|---|
| C=CC(ON)C(=O)OC | 0 |
| CO/C(O)=C\C=C\ON | 20 |
| CO[C@@]1(O)C=C[C@H]1ON | 29 |

---

| isomer | energy |
|---|---|
| C=C1SC1C(C)=O | 0 |
| C=C=CSC(C)=O | 3 |
| CC(=O)C1CC1=S | 9 |
| C=C(O)C1SC1=C | 10 |
| C#CC(S)C(C)=O | 13 |
| C=C1S/C1=C(\C)O | 18 |
| C#CS/C=C(\C)O | 23 |

---

| isomer | energy |
|---|---|
| O=C=C/C(P)=C\CN=C=S | 0 |
| O=C=C=C(P)C1CNC1=S | 21 |
| O=C=C=C(P)C1CN=C1S | 36 |
| O=C=C=C(P)C1=C([S-])[NH2+]C1 | 39 |
| O=C=C=C(P)[C@@]12CN[C@@H]1S2 | 42 |